Computed reactions and their energies (gas phase, electronic energies; products apart)

reaction, reaction energy (kJ/mol)
C=NCCC(=C)S >> S=C1CCNCC1  -84 ± 2
C=NCCC(=C)S >> C=C1CCNCS1  -69 ± 2
C=NCCC(=C)S >> C=C1CCN(C)S1  -9 ± 2
C=NCCC(=C)S >> SC1=CCNCC1  -67 ± 2
C=NCCC(=C)S >> C=NCCC(C)=S  -19 ± 2
CC(=O)OCC(N)C(N)=O >> C[C@]1(O)N[C@@H](C(N)=O)CO1  26 ± 3
CC(=O)OCC(N)C(N)=O >> CC1(O)OCC(N)=C(N)O1  123 ± 3
CC(=O)OCC(N)C(N)=O >> CC(=O)NC(=O)C(N)CO  36 ± 3
CC(=O)OCC(N)C(N)=O >> C=C(N)C(N)=O.CC(=O)O  39 ± 3
CC(=O)OCC(N)C(N)=O >> CC(=O)OC/C(N)=C(/N)O  71 ± 3
CC(=O)OCC(N)C(N)=O >> C=C(O)OCC(N)C(N)=O  120 ± 3
CC(=O)OCC(N)C(N)=O >> C=C=O.NC(=O)C(N)CO  156 ± 3
CC(=O)OCC(N)C(N)=O >> CC(=O)OCCN.N=C=O  79 ± 3
COCOC1CC1=O >> C=COCOC.[C-]#[O+]  -103 ± 1
COCOC1CC1=O >> COCO.O=C1C=C1  66 ± 1
COCOC1CC1=O >> C=C(C=O)OCOC  -104 ± 1
COCOC1CC1=O >> COCOC(C)=C=O  -67 ± 1
COCOC1CC1=O >> COC=O.OC1=CC1  33 ± 1